Calculated reaction path (gas phase, electronic energies; machine-learned potential, ±0.6 kcal/mol)

SCN=C1CCOCC1 → [S-]C[NH+]=C1CCOCC1 ([1,3] hydrogen shift)

Reactant (Å):
S 1.1 3.7 -0.6
C -0.1 2.3 -0.9
N 0.7 1.1 -0.9
C 0.4 0.2 -0.0
C -0.7 0.1 1.0
C -1.5 -1.1 0.9
O -0.6 -2.3 0.9
C 0.3 -2.3 -0.1
C 1.2 -1.1 -0.1
H 1.9 3.5 -1.6
H -0.5 2.5 -1.9
H -0.9 2.4 -0.2
H -0.2 0.1 2.0
H -1.3 1.0 1.0
H -2.0 -1.1 -0.0
H -2.2 -1.2 1.7
H -0.3 -2.3 -1.1
H 0.8 -3.2 -0.1
H 1.8 -1.2 0.8
H 1.9 -1.1 -0.9

Transition state (Å), 29.7 kcal/mol above it:
S 1.3 3.6 -0.7
C -0.2 2.6 -0.6
N 0.5 1.3 -0.8
C 0.3 0.3 -0.1
C -0.8 0.1 0.9
C -1.4 -1.3 0.7
O -0.4 -2.3 0.8
C 0.6 -2.2 -0.2
C 1.3 -0.8 -0.1
H 1.5 2.0 -1.1
H -0.9 2.8 -1.5
H -0.8 2.7 0.3
H -0.5 0.2 1.9
H -1.6 0.8 0.8
H -1.9 -1.4 -0.3
H -2.1 -1.6 1.5
H 0.1 -2.2 -1.2
H 1.3 -3.0 -0.2
H 1.9 -0.8 0.8
H 2.0 -0.7 -1.0

Product (Å), at 20.0 kcal/mol:
S 1.1 3.7 -0.3
C -0.2 2.7 -0.7
N 0.4 1.3 -0.9
C 0.3 0.3 -0.1
C -0.8 0.1 0.9
C -1.3 -1.3 0.8
O -0.3 -2.3 0.9
C 0.6 -2.2 -0.2
C 1.3 -0.8 -0.2
H 1.2 1.4 -1.4
H -0.7 2.9 -1.7
H -1.0 2.6 0.0
H -0.3 0.3 1.9
H -1.6 0.9 0.8
H -1.9 -1.4 -0.1
H -2.0 -1.5 1.7
H 0.0 -2.3 -1.1
H 1.3 -3.0 -0.1
H 1.9 -0.7 0.7
H 1.9 -0.7 -1.0

Changing bonds at start, saddle and product (Å; atoms numbered as listed): S1-H10 1.34, 1.71, 2.59; N3-H10 2.77, 1.25, 1.02